Lowest calculated barriers found (gas phase, no zero-point energy; reactants and products apart; from a machine-learned potential, ±0.7 kcal/mol)

{
  "reactant": "O=C=NC[SiH3].O=CO",
  "reactions_kcal_mol": [
    {
      "product": "O=CO/C(O)=N/C[SiH3]",
      "reaction_energy": 4.1,
      "barrier": 19.6,
      "type": "addition"
    },
    {
      "product": "O=C(/N=C/[SiH3])OCO",
      "reaction_energy": 8.3,
      "barrier": 52.3,
      "type": "addition"
    },
    {
      "product": "N=C=O.O=COC[SiH3]",
      "reaction_energy": 3.3,
      "barrier": 70.4
    }
  ]
}
{
  "reactant": "CC(=O)CN=C=O.O=CO",
  "reactions_kcal_mol": [
    {
      "product": "CC(O)(CN=C=O)OC=O",
      "reaction_energy": -8.9,
      "barrier": 9.8,
      "type": "addition"
    },
    {
      "product": "CC(=O)CNC(=O)OC=O",
      "reaction_energy": -11.0,
      "barrier": 24.3,
      "type": "addition"
    },
    {
      "product": "CC(=O)/C=N/C(=O)OCO",
      "reaction_energy": 7.9,
      "barrier": 54.4,
      "type": "addition"
    }
  ]
}
{
  "reactant": "C=C(C)CN=C=O.O=CO",
  "reactions_kcal_mol": [
    {
      "product": "CC(C)(CN=C=O)OC=O",
      "reaction_energy": -17.9,
      "barrier": 31.4,
      "type": "addition"
    },
    {
      "product": "C=C(C)/C=N\\C(=O)OCO",
      "reaction_energy": 5.7,
      "barrier": 51.1,
      "type": "addition"
    },
    {
      "product": "C/C(=C\\N=C=O)COCO",
      "reaction_energy": 7.8,
      "barrier": 54.9,
      "type": "addition"
    },
    {
      "product": "C=C(C)/C=N/C(=O)C(O)O",
      "reaction_energy": 8.0,
      "barrier": 60.1,
      "type": "addition"
    },
    {
      "product": "C=C(C)C/N=C(/O)C(=O)O",
      "reaction_energy": -0.9,
      "barrier": 75.1,
      "type": "addition"
    }
  ]
}